Lowest calculated barriers found (gas phase, no zero-point energy; relative to separate molecules; products apart, ions in contact)

CC(C)(S)C#CS
- CC(C)=C=C=S.S: ΔE = 47 ± 2 kJ/mol; barrier 180 ± 2 kJ/mol
- CC(C)(S)C=C=S: ΔE = -60 ± 2 kJ/mol; barrier 187 ± 2 kJ/mol
- CC1(C)SC1[C]S: ΔE = 92 ± 2 kJ/mol; barrier 210 ± 2 kJ/mol
- CC(C)=C=C(S)S: ΔE = -15 ± 2 kJ/mol; barrier 211 ± 2 kJ/mol
- CC(C)C1=C(S)S1: ΔE = 38 ± 2 kJ/mol; barrier 343 ± 9 kJ/mol

CNNC(C)C.FC(Cl)N=S
- CN[NH2+]C(C)C.F/C(Cl)=N/[S-]: ΔE = -98 ± 9 kJ/mol; barrier 39 ± 9 kJ/mol

C=C(N)OC(C)(N)/N=C/Cl
- C/C(N)=N\C(Cl)CC(N)=O: ΔE = -164 ± 3 kJ/mol; barrier 68 ± 3 kJ/mol
- C/C(N)=N/C(Cl)CC(N)=O: ΔE = -174 ± 3 kJ/mol; barrier 82 ± 3 kJ/mol
- CC(=N)/N=C/Cl.CC(N)=O: ΔE = -47 ± 3 kJ/mol; barrier 88 ± 3 kJ/mol
- CC1(N)OC(=N)CN1CCl: ΔE = -63 ± 3 kJ/mol; barrier 229 ± 3 kJ/mol
- CC(=N)OC(C)(N)/N=C/Cl: ΔE = -53 ± 3 kJ/mol; barrier 249 ± 3 kJ/mol

CC#C[B-]1(C)[SH+]C1(C)C=S
- C/C=C1/[S+]2[B-]1(C)C2(C)C=S: ΔE = -22 ± 3 kJ/mol; barrier 176 ± 3 kJ/mol
- CBC#CC.CC(=S)C=S: ΔE = 142 ± 3 kJ/mol; barrier 195 ± 3 kJ/mol
- C=C=C1SCC2(C)[SH+][B-]12C: ΔE = -44 ± 3 kJ/mol; barrier 309 ± 9 kJ/mol

N#CCC1C=CC=CC1
- N#CCC1=CC=CCC1: ΔE = -2 ± 3 kJ/mol; barrier 189 ± 3 kJ/mol
- C=C=NC1C=CCC=C1: ΔE = 138 ± 3 kJ/mol; barrier 218 ± 3 kJ/mol
- N#C[C@H]1[C@@H]2C=CCC[C@H]12: ΔE = 32 ± 3 kJ/mol; barrier 241 ± 9 kJ/mol
- N#CC[C@H]1[C@H]2C=CC[C@H]21: ΔE = 53 ± 3 kJ/mol; barrier 262 ± 3 kJ/mol
- C1=C[C@H]2C3=N[C@@H]1C[C@@H]2C3: ΔE = 213 ± 3 kJ/mol; barrier 295 ± 3 kJ/mol

CON(C)C#COC1CC1
- C=O.CN=C=COC1CC1: ΔE = -159 ± 3 kJ/mol; barrier 95 ± 3 kJ/mol
- CN=C=C(OC)OC1CC1: ΔE = -207 ± 3 kJ/mol; barrier 172 ± 3 kJ/mol
- C1=CC1.CON(C)C=C=O: ΔE = 45 ± 3 kJ/mol; barrier 176 ± 3 kJ/mol